Calculated reaction path (gas phase, no zero-point energy; from a machine-learned potential, ±0.8 kcal/mol)

C/N=C(/CO)OCl → C=NC(=O)CO.Cl (loss of hydrogen chloride)

Reactant (Å):
C 0.89 -0.78 1.54
N -0.13 -0.65 0.52
C -0.16 0.34 -0.25
C -1.22 0.50 -1.29
O -2.17 -0.53 -1.23
O 0.72 1.43 -0.23
Cl 2.27 0.98 -0.76
H 1.65 -1.48 1.19
H 0.43 -1.20 2.43
H 1.38 0.16 1.79
H -0.74 0.53 -2.27
H -1.71 1.47 -1.14
H -1.85 -1.14 -0.55

Transition state (Å), 26.9 kcal/mol above it:
C 0.81 -0.66 1.50
N -0.22 -0.65 0.56
C -0.20 0.45 -0.26
C -1.28 0.50 -1.31
O -2.39 -0.28 -0.95
O 0.71 1.28 -0.22
Cl 2.98 0.30 -0.47
H 1.78 -0.65 0.91
H 0.78 -1.56 2.11
H 0.89 0.26 2.08
H -0.83 0.17 -2.25
H -1.61 1.53 -1.43
H -2.06 -1.07 -0.52

Product (Å), at -42.4 kcal/mol:
C 0.37 -0.75 1.52
N -0.06 -0.90 0.34
C -0.07 0.21 -0.52
C -1.41 0.48 -1.18
O -2.50 -0.09 -0.51
O 0.92 0.84 -0.81
Cl 3.62 0.14 0.67
H 2.57 0.46 -0.03
H 0.45 -1.62 2.17
H 0.68 0.22 1.93
H -1.32 0.13 -2.22
H -1.56 1.55 -1.21
H -2.33 -1.03 -0.40

Changing bonds at start, saddle and product (Å; atoms numbered as listed): C1-H8 1.09, 1.14, 2.95; O6-Cl7 1.70, 2.48, 3.15; Cl7-H8 3.21, 2.06, 1.30


C[C@@H](CCl)[C@@H](C=N)NS → C[C@@H](CCl)[C@@H]1NS[C@@H]1N

Reactant (Å):
C -0.20 -1.89 0.69
C -0.12 -0.38 0.86
C 0.92 0.00 1.91
Cl 0.44 -0.54 3.54
C 0.23 0.35 -0.45
C -0.65 -0.13 -1.58
N -1.58 0.61 -2.03
N 0.14 1.78 -0.25
S 0.97 2.75 -1.38
H 0.72 -2.28 0.24
H -1.04 -2.19 0.07
H -0.32 -2.37 1.66
H -1.09 -0.00 1.19
H 1.88 -0.46 1.69
H 1.04 1.08 1.95
H 1.27 0.11 -0.71
H -0.45 -1.13 -1.97
H -2.09 0.15 -2.77
H -0.83 2.07 -0.21
H 0.29 2.47 -2.51

Transition state (Å), 38.6 kcal/mol above it:
C -0.47 -1.73 0.64
C -0.10 -0.27 0.84
C 0.92 -0.10 1.95
Cl 0.24 -0.52 3.55
C 0.50 0.37 -0.43
C -0.26 -0.01 -1.66
N -1.35 0.61 -2.02
N 0.66 1.80 -0.32
S 0.87 2.47 -1.96
H 0.38 -2.30 0.25
H -1.30 -1.84 -0.06
H -0.78 -2.18 1.58
H -1.00 0.30 1.11
H 1.77 -0.76 1.79
H 1.28 0.93 2.01
H 1.50 -0.05 -0.58
H -0.02 -0.91 -2.20
H -1.80 0.35 -2.88
H -0.14 2.23 0.13
H -1.39 1.61 -1.78

Product (Å), at 3.5 kcal/mol:
C -0.40 -1.72 0.57
C -0.09 -0.24 0.75
C 0.76 0.01 1.98
Cl -0.13 -0.35 3.49
C 0.65 0.30 -0.46
C -0.10 0.34 -1.81
N -1.53 0.37 -1.72
N 1.04 1.73 -0.37
S 0.79 1.94 -2.11
H 0.53 -2.28 0.42
H -1.04 -1.87 -0.29
H -0.90 -2.12 1.45
H -1.03 0.31 0.87
H 1.65 -0.62 1.98
H 1.08 1.05 2.05
H 1.57 -0.27 -0.60
H 0.19 -0.44 -2.51
H -1.95 0.43 -2.64
H 0.29 2.24 0.09
H -1.85 1.18 -1.20

Bond lengths, start to saddle to product (Å; atoms in order): S9-H20 1.35, 2.42, 2.90; C6-S9 3.31, 2.74, 1.86; N7-H20 2.68, 1.02, 1.01


C=CC(NC(C)=O)OC(C)=O → CC(=O)N/C=C/COC(C)=O ([3,3] sigmatropic shift)

Reactant (Å):
C 1.98 2.00 1.20
C 0.73 1.66 0.90
C 0.41 0.49 0.03
O -0.21 -0.55 0.84
C 0.64 -1.42 1.41
O 1.84 -1.34 1.32
C -0.10 -2.49 2.15
N -0.52 0.84 -0.99
C -0.67 0.07 -2.11
C -1.81 0.48 -3.01
O 0.06 -0.88 -2.34
H 2.82 1.43 0.83
H 2.19 2.84 1.84
H -0.11 2.21 1.30
H 1.29 0.06 -0.43
H -0.68 -3.07 1.45
H -0.80 -2.03 2.86
H 0.60 -3.12 2.67
H -1.22 1.53 -0.78
H -1.67 0.00 -3.98
H -2.75 0.14 -2.58
H -1.85 1.56 -3.13

Transition state (Å), 36.6 kcal/mol above it:
C 2.06 1.20 1.33
C 0.93 1.55 0.65
C 0.69 0.82 -0.52
O 0.24 -1.04 0.39
C 0.61 -1.21 1.59
O 1.66 -0.72 2.10
C -0.29 -2.03 2.49
N -0.43 0.95 -1.25
C -0.61 0.26 -2.46
C -2.00 0.35 -3.02
O 0.31 -0.32 -2.98
H 2.88 0.72 0.81
H 2.28 1.59 2.31
H 0.13 2.09 1.13
H 1.49 0.32 -1.03
H -0.98 -2.63 1.90
H -0.85 -1.36 3.13
H 0.32 -2.67 3.13
H -1.24 1.37 -0.81
H -2.07 -0.27 -3.90
H -2.73 0.04 -2.28
H -2.22 1.39 -3.29

Product (Å), at -1.2 kcal/mol:
C 1.60 0.46 1.37
C 0.46 0.99 0.57
C 0.30 0.67 -0.71
O 1.14 -2.12 0.95
C 0.93 -1.70 2.06
O 1.14 -0.42 2.43
C 0.44 -2.52 3.22
N -0.74 1.14 -1.50
C -0.85 0.86 -2.84
C -2.02 1.51 -3.52
O -0.04 0.16 -3.42
H 2.30 -0.08 0.74
H 2.12 1.25 1.90
H -0.24 1.64 1.08
H 0.97 0.00 -1.23
H -0.13 -3.36 2.85
H -0.15 -1.91 3.90
H 1.31 -2.90 3.76
H -1.43 1.74 -1.09
H -2.12 1.11 -4.53
H -2.95 1.33 -2.97
H -1.87 2.58 -3.58

Bond lengths, start to saddle to product (Å; atoms in order): C3-O4 1.45, 2.12, 3.36; C1-O6 3.34, 2.11, 1.45